Calculated relative energies of isomers, kcal/mol (electronic energies, gas phase; best shapes found; from a machine-learned potential, ±0.6 kcal/mol)

| isomer | energy |
|---|---|
| COC(=S)OCCC=O | 0 |
| CO[C@]12OC[C@H](CO1)S2 | 6 |
| COC/C=C\OC(=O)S | 6 |
| COC(=S)OC/C=C\O | 7 |
| COC1(S)OC=CCO1 | 13 |
| COC(=S)O/C=C\CO | 14 |

| isomer | energy |
|---|---|
| C/C=C(\C=O)C(C)=S | 0 |
| C=C1SCCC12CO2 | 9 |
| C=C=C(CO)C(C)=S | 20 |
| C=C[C@@]12OC[C@]1(C)S2 | 24 |
| C=CC1(C(C)=S)CO1 | 25 |

| isomer | energy |
|---|---|
| O=C1CBCC1 | 0 |
| C[B-]1(C#[O+])CC1 | 6 |
| C=C[BH-](C)C#[O+] | 11 |
| CB1CCC1=O | 21 |
| C=CC(=O)BC | 21 |
| C/B=C/CC=O | 35 |

| isomer | energy |
|---|---|
| O=C1[C@H](O)CCO[C@H]1F | 0 |
| O=C[C@@H]1CO[C@@H](F)[C@H]1O | 4 |
| O[C@@]12O[C@@H]1CCO[C@H]2F | 18 |
| O[C@@H]1[C@@H]2CO[C@@H](F)[C@]12O | 22 |

| isomer | energy |
|---|---|
| CC(CCl)C1=CC[SiH2]C1 | 0 |
| C=C/C(=C\[SiH3])C(C)CCl | 25 |
| C=C(/C=C\[SiH3])C(C)CCl | 26 |
| C[C@@H](CCl)[C@@]12CC[Si@@H]1C2 | 30 |
| C=C[C@@]1([C@@H](C)CCl)C[SiH2]1 | 35 |

| isomer | energy |
|---|---|
| O=C(CF)C1(O)CC=CS1 | 0 |
| O=C(CF)C(=O)CCC=S | 8 |
| O=C(CF)C(=O)C/C=C\S | 11 |
| O=C(CF)/C(O)=C\CC=S | 18 |
| OC1=C(CF)OC(C=S)C1 | 21 |